Calculated start, saddle point and product (gas phase, no zero-point energy; ±0.6 kcal/mol)

O=C(Cl)CNSCCl → O=C(Cl)CNCSCl

Start (Å)
O -0.97 1.66 2.22
C -0.48 2.03 1.21
Cl 0.05 3.71 0.98
C -0.25 1.21 -0.03
N -0.55 -0.19 0.23
S -0.57 -1.20 -1.12
C 0.88 -2.20 -0.72
Cl 1.16 -3.29 -2.08
H 0.79 1.31 -0.33
H -0.85 1.66 -0.83
H -1.36 -0.30 0.82
H 0.70 -2.79 0.17
H 1.75 -1.56 -0.59

Saddle point (Å), 47.2 kcal/mol above the start
O -0.39 1.24 2.26
C -0.11 1.75 1.22
Cl 0.53 3.39 1.12
C -0.28 1.13 -0.14
N -0.66 -0.26 -0.02
S -0.61 -1.33 -1.48
C 0.58 -1.63 -0.33
Cl 1.04 -3.24 -2.05
H 0.66 1.21 -0.70
H -1.02 1.72 -0.68
H -1.37 -0.45 0.67
H 0.41 -2.36 0.44
H 1.53 -1.13 -0.39

Product (Å), -5.4 kcal/mol from the start
O 0.86 0.81 1.99
C 0.61 1.46 1.04
Cl 1.40 3.03 0.75
C -0.38 1.12 -0.06
N -0.99 -0.17 0.10
S -0.36 -1.65 -1.91
C -0.12 -1.29 -0.15
Cl 1.23 -2.88 -2.22
H 0.13 1.18 -1.01
H -1.14 1.91 -0.06
H -1.47 -0.26 0.98
H -0.41 -2.14 0.45
H 0.94 -1.08 0.02

Bond lengths, start to saddle to product (Å; atoms in order): N5–S6 1.69, 1.81, 2.58; C7–Cl8 1.77, 2.40, 2.94; N5–C7 2.64, 1.87, 1.44; S6–Cl8 2.88, 2.59, 2.03